Computed reactions and their energies (gas phase, electronic energies; relative to separate molecules; products apart, ions in contact; closed-shell steps only; from a machine-learned potential)

# CS(=O)c1ncccc1CC#N
- [CH2-][S+](O)c1ncccc1CC#N: ΔE 28.9 ± 0.8 kcal/mol  ([1,3] hydrogen shift)
- CSC1=NC=CC1(C=O)CC#N: ΔE 3.9 ± 0.8 kcal/mol

---

# FC(F)C1=CCC1.Oc1ccccc1
- OC1=C[C@H]2C=C[C@@H]1[C@]1(C(F)F)CC[C@H]21: ΔE -7.4 ± 1.0 kcal/mol  ([4+2] cycloaddition)
- O=C1C=CC=C[C@H]1[C@H]1CC[C@@H]1C(F)F: ΔE -11.9 ± 1.0 kcal/mol  (addition)
- O=C1C=CC=CC1C1(C(F)F)CCC1: ΔE -9.9 ± 1.0 kcal/mol  (addition)

---

# [BH3-][OH+]C
- BOC.[H][H]: ΔE -13.4 ± 0.2 kcal/mol  (loss of hydrogen)
- BO.C: ΔE -41.2 ± 0.2 kcal/mol  (loss of methane)

---

# COC(=O)C1=CCC1.OO
- COC(O)(OO)C1=CCC1: ΔE 2.2 ± 0.4 kcal/mol  (addition)
- COC(=O)C1(OO)CCC1: ΔE -24.8 ± 0.4 kcal/mol  (addition)

---

# COC1=CCC1.P
- COC1(P)CCC1: ΔE -22.1 ± 0.5 kcal/mol  (addition)
- CO[C@H]1CC[C@@H]1P: ΔE -23.5 ± 0.5 kcal/mol  (addition)

---

# C=[N+]([O-])O[B-](O)(O)COS(C)(=O)=O
- C=[N+]([O-])OB(O)O.CS(=O)OC[O-]: ΔE -1.3 ± 0.9 kcal/mol
- C=O.C=[N+]([O-])OB(O)O.CS(=O)[O-]: ΔE 13.5 ± 0.9 kcal/mol